Calculated reaction path (gas phase, no zero-point energy; from a machine-learned potential, ±3 kJ/mol)

CO[C@@H]1C=C(N)O[C@H](O)N1 → CO/C=C/C(N)=O.N=CO (retro-[4+2] cycloaddition)

Reactant (Å):
C -0.53 -1.16 2.78
O -1.07 -0.44 1.69
C -0.08 0.11 0.87
C -0.70 1.11 -0.05
C -0.44 1.08 -1.36
N -1.07 1.83 -2.34
O 0.47 0.25 -1.94
C 1.32 -0.43 -0.98
O 2.01 -1.37 -1.70
N 0.57 -0.97 0.10
H 0.09 -1.99 2.44
H -1.38 -1.55 3.34
H 0.06 -0.51 3.42
H 0.70 0.57 1.50
H -1.39 1.84 0.35
H -0.45 2.12 -3.08
H -1.63 2.58 -1.98
H 2.03 0.30 -0.60
H 1.38 -1.92 -2.17
H -0.18 -1.55 -0.27

Transition state (Å), 101 kJ/mol above it:
C -0.18 -0.80 2.91
O -0.95 -0.21 1.88
C -0.22 0.21 0.81
C -0.94 0.97 -0.15
C -0.20 1.37 -1.27
N -0.85 2.00 -2.34
O 1.02 1.09 -1.40
C 1.28 -1.14 -0.79
O 1.41 -1.77 -1.95
N 0.24 -1.22 -0.01
H 0.33 -1.69 2.54
H -0.86 -1.06 3.70
H 0.57 -0.09 3.28
H 0.78 0.56 1.06
H -2.01 1.02 -0.10
H -0.20 2.49 -2.93
H -1.66 2.54 -2.09
H 2.18 -0.68 -0.44
H 0.56 -2.07 -2.27
H -0.60 -1.62 -0.42

Product (Å), at -18 kJ/mol:
C -0.91 -0.69 2.71
O -1.44 0.33 1.86
C -0.63 0.66 0.84
C -0.92 1.66 0.00
C -0.00 1.94 -1.11
N -0.36 3.00 -1.89
O 1.01 1.29 -1.36
C 1.26 -1.92 -1.10
O 1.72 -2.63 -2.16
N 0.87 -2.36 0.02
H -0.56 -1.53 2.12
H -1.73 -0.98 3.36
H -0.09 -0.29 3.31
H 0.26 0.06 0.71
H -1.82 2.25 0.13
H 0.28 3.29 -2.61
H -1.11 3.61 -1.63
H 1.25 -0.86 -1.32
H 1.69 -3.57 -1.94
H 0.94 -3.38 0.08

Bond lengths, start to saddle to product (Å; atoms in order): C3-N10 1.47, 1.71, 3.47; O7-C8 1.44, 2.33, 3.23